Easiest reactions found, calculated (electronic energies, gas phase; reactants and products apart; closed-shell steps only; ±2 kJ/mol)

# CCC(NC)C(=N)O

| product | barrier (kJ/mol) | reaction energy (kJ/mol) | kind |
|---|---|---|---|
| CCC(NC)C(N)=O | 150 | -52 | [1,3] hydrogen shift |
| C=N.CC/C=C(\N)O | 293 | 128 |  |
| CCCNC.N=C=O | 363 | 33 | loss of isocyanic acid |
| CCC1C(=N)N1C.O | 365 | 176 | loss of water |

* * *

# CC1CC1=N.O=CS

| product | barrier (kJ/mol) | reaction energy (kJ/mol) | kind |
|---|---|---|---|
| C[C@H]1C[C@]1(N)SC=O | 65 | -146 | addition |
| C[C@H]1C/C1=N/[C@H](O)S | 145 | -34 | addition |
| C[C@H]1C=C1N[C@H](O)S | 159 | 29 | addition |
| CC(C)C#N.O=CS | 189 | -168 |  |

* * *

# CN1CC=CN=C1CN

| product | barrier (kJ/mol) | reaction energy (kJ/mol) | kind |
|---|---|---|---|
| CN1C=CC=NC1CN | 238 | 13 | [1,5] hydrogen shift |
| CN1[C@H]2CC=N[C@]21CN | 308 | 78 |  |
| CN1CCC#[N+][C-]1CN | 334 | 225 | [1,2] hydrogen shift |

* * *

# C=CC#CC1=COO1.O=C1NC1Br

| product | barrier (kJ/mol) | reaction energy (kJ/mol) | kind |
|---|---|---|---|
| Br[C@H]1N[C@]12CC=C=C(C1=COO1)O2 | 134 | -22 | [4+2] cycloaddition |